Computed reactant, transition state and product (gas phase, no zero-point energy; ±0.3 kcal/mol)

CCC/C=C(/C)CO → C=C(C)/C=C/CC.O (loss of water)

Start (Å)
C 0.93 -2.11 0.68
C 0.45 -2.20 -0.76
C -0.61 -1.13 -1.08
C -0.02 0.24 -1.11
C -0.18 1.25 -0.25
C 0.55 2.55 -0.40
C -1.08 1.18 0.95
O -0.28 1.35 2.12
H 1.72 -2.84 0.87
H 1.32 -1.12 0.91
H 0.11 -2.31 1.37
H 1.29 -2.07 -1.44
H 0.03 -3.19 -0.95
H -1.42 -1.21 -0.36
H -1.04 -1.35 -2.06
H 0.67 0.42 -1.94
H 1.17 2.55 -1.30
H -0.15 3.38 -0.47
H 1.18 2.73 0.47
H -1.62 0.23 0.99
H -1.82 1.99 0.89
H -0.86 1.46 2.87

Saddle point (Å), 69.2 kcal/mol above the start
C 1.60 -2.32 0.30
C 0.42 -2.19 -0.66
C -0.37 -0.92 -0.44
C 0.22 0.33 -0.74
C -0.37 1.55 -0.42
C 0.44 2.82 -0.37
C -1.58 1.45 0.27
O -1.14 0.28 1.76
H 2.16 -3.24 0.12
H 2.28 -1.48 0.19
H 1.25 -2.33 1.33
H 0.78 -2.25 -1.69
H -0.24 -3.05 -0.53
H -0.66 -0.47 0.87
H -1.44 -1.00 -0.65
H 1.27 0.34 -1.02
H 1.40 2.67 -0.85
H -0.06 3.64 -0.89
H 0.62 3.14 0.65
H -2.35 0.76 -0.07
H -1.95 2.30 0.82
H -1.94 -0.18 2.03

Product (Å), 3.9 kcal/mol from the start
C 0.99 -2.83 0.68
C 0.53 -2.21 -0.64
C -0.25 -0.95 -0.43
C 0.11 0.25 -0.90
C -0.64 1.50 -0.69
C 0.20 2.74 -0.56
C -1.98 1.54 -0.62
O 0.53 0.64 2.46
H 1.52 -3.76 0.51
H 1.64 -2.15 1.23
H 0.13 -3.05 1.32
H 1.39 -2.00 -1.27
H -0.09 -2.93 -1.18
H 0.46 0.30 1.56
H -1.15 -1.04 0.17
H 1.04 0.33 -1.45
H 0.80 2.89 -1.45
H -0.42 3.62 -0.42
H 0.88 2.66 0.28
H -2.57 0.65 -0.76
H -2.50 2.47 -0.44
H -0.27 1.15 2.58

Bond lengths, start to saddle to product (Å; atoms in order): C3-H14 1.09, 1.41, 2.46; C7-O8 1.43, 1.95, 4.07; O8-H14 3.74, 1.26, 0.96